Loss of ammonia, calculated (gas phase, no zero-point energy; products apart; closed-shell steps only; machine-learned potential)

barrier, reaction energy in kJ/mol
- CC1=C(CP)N(N)CC1 → CC1=CCN=C1CP.N: 219 ± 9, -70 ± 3
- C[C@]1(N)CC=N[C@]1(C)F → CC1=CC=NC1(C)F.N: 242 ± 3, +61 ± 3
- NC1(O)CCC=N1 → N.OC1=NC=CC1: 204 ± 2, +52 ± 2
- NC1(O)CCC=N1 → N.O=C1CCC=N1: 174 ± 2, +26 ± 2
- NCNC(S)CF → C=NC(S)CF.N: 245 ± 2, +56 ± 2
- CC/C(O)=C/CCC(C)(N)N → CC/C(O)=C/CCC(C)=N.N: 270 ± 3, +73 ± 3
- C/C(CN)=N/O → C=C(C)N=O.N: 193 ± 2, +114 ± 2
- CC[C@H](N)C[C@H](C)CN → C/C=C\CC(C)CN.N: 326 ± 3, +64 ± 3
- C=C(CCN)OC(C)Br → C=CC(=C)OC(C)Br.N: 276 ± 3, +52 ± 3
- CNC1(N)CCOC1 → C/N=C1\CCOC1.N: 262 ± 2, +40 ± 2
- CCSN → CC=S.N: 251 ± 1, +38 ± 1
- C/C=C(/C)C(=O)C(N)O → C/C=C(/C)C(=O)C=O.N: 168 ± 3, +73 ± 3
- NCC(N)(Cl)CO → N.NCC1(Cl)CO1: 362 ± 2, +131 ± 2